Isomers by computed energy, kJ/mol (electronic energies, gas phase; best shapes found)

isomer,energy
C=CC[C@@H]1C=CO[C@H]1O,0
C=C/C=C/C(O)/C=C\O,58 ± 2
C=CC[C@H]1[C@H](O)[C@H]1C=O,59 ± 2

---

isomer,energy
CN[C@@]1(OC)OCO[C@@H]1C,0
C[C@H]1OCCO[C@]1(C)NO,101 ± 3
CO[C@@]1(NO)CCO[C@@H]1C,132 ± 3
CO[C@]1(C)NOCO[C@@H]1C,144 ± 3

---

isomer,energy
C=C1CC(=N)[C@H](F)[C@H]1C,0
C[C@H]1[C@H](C)C[C@@]1(F)C#N,7 ± 3
C=C(C)[C@H](C)[C@@H](F)C#N,17 ± 3
C[C@H]1C(C)(C)[C@@]1(F)C#N,34 ± 3
C/C=C(/C)CN=C=CF,173 ± 3

---

isomer,energy
C=NCC1(C)SNCC=C1C,0
C=NCC/C(C)=C(/C)SN=C,62 ± 3
C=NCC(C)(SN=C)C(=C)C,67 ± 3
C=NS[C@]1(C)[C@H](N=C)C1(C)C,86 ± 3

---

isomer,energy
CC(C)=C(C)C(=S)C(=O)Cl,0
C=CC/C(C)=C(\S)C(=O)Cl,16 ± 3
C[C@@]12C[C@@H]1CS/C2=C(\O)Cl,29 ± 3
C[C@H]1C[C@@]1(C)C(=S)C(=O)Cl,30 ± 3

---

isomer,energy
O=C1COCC(=O)C1,0
CC1=COCC(=O)O1,5 ± 1
C=C(C)OC(=O)C=O,32 ± 1
C=C1COC(C=O)O1,92 ± 1
CC(=O)COC=C=O,133 ± 1
C/C(O)=C\OC=C=O,183 ± 1
C=C(O)COC=C=O,184 ± 1

---

isomer,energy
CNC(C)(F)/C(Cl)=C/OCS,0
CNC(C)(Cl)/C(F)=C\OCS,27 ± 3
CN1[C@@](C)(F)[C@@]1(Cl)COCS,60 ± 3

---

isomer,energy
O=C(O)C(F)C(=O)O,0
O=C(O)C(F)=C(O)O,54 ± 2
O=C(O)[C@H]1O[C@]1(O)F,98 ± 2

---

isomer,energy
CPN1CCC(=O)C1,0
CPN1CC=C(O)C1,56 ± 2
C=C(O)CC/N=P/C,69 ± 2
CPN(C)CC=C=O,96 ± 2
CP[NH+]1CC=C([O-])C1,186 ± 2

---

isomer,energy
CO/C=C/C=P/C,0
CO/C=C(\C)C=P,10 ± 2
COC=C=CPC,78 ± 2
COCC1=CP1C,88 ± 2